Computed activation energies (electronic energies, gas phase; relative to separate molecules; ±0.8 kcal/mol)

reaction, barrier (kcal/mol)
CC1=CSNN1.ClC1N=CCO1>>CC1=NNS[C@H]1[C@@H]1CO[C@@H](Cl)N1  25
CC1=CSNN1.ClC1N=CCO1>>CC1=NNS[C@H]1N1CCO[C@H]1Cl  33
CC1=CSNN1.ClC1N=CCO1>>C[C@H]1NNS[C@@H]1[C@H]1COC(Cl)=N1  42
C=C/C(=C\PC)CF>>CPC1CC=C1CF  44
C=C/C(=C\PC)CF>>C/C=C(/C=P/C)CF  50
C=C/C(=C\PC)CF>>C=CC(/C=P/C)CF  62
N=C/N=C(\F)S/C(F)=C1\NS1>>N=CN[C@]1(F)S[C@]1(F)C1=NS1  35
N=C/N=C(\F)S/C(F)=C1\NS1>>F.FC(=S)C1=NS1.[C-]#[N+]C=N  55
N=C/N=C(\F)S/C(F)=C1\NS1>>FC(=S)C1=NS1.N=C/N=C\F  56
N=C/N=C(\F)S/C(F)=C1\NS1>>N=C=N[C@]1(F)S[C@]1(F)[C@H]1NS1  60
N=C/N=C(\F)S/C(F)=C1\NS1>>C#N.N=C(F)S/C(F)=C1\NS1  67
C=NC(C)N(C)OSC>>C/C=N/C.C=NOSC  46